Computed reactions and their energies (electronic energies, gas phase; reactants and products apart; closed-shell steps only; ±0.5 kcal/mol)

CCCC(=O)CCC(C)=O
  CCCC1(O)CC=C(C)O1   energy change 7.7 kcal/mol
  CCCC1=CCC(C)(O)O1   energy change 7.6 kcal/mol
  C=C1CCC(O)(CCC)O1   energy change 8.6 kcal/mol
  CCC/C(O)=C/CC(C)=O   energy change 9.3 kcal/mol  ([1,3] hydrogen shift)
  CC/C=C(\O)CCC(C)=O   energy change 12.6 kcal/mol  ([1,3] hydrogen shift)
  CC[C@H]1C(=O)CC[C@]1(C)O   energy change -1.5 kcal/mol
  CCC(C)=O.CCC=C=O   energy change 31.0 kcal/mol

---

CC1=C(C)OC(Br)C1
  Br.Cc1ccoc1C   energy change 6.2 kcal/mol  (loss of hydrogen bromide)
  C/C(Br)=C(\C)CC=O   energy change 8.1 kcal/mol
  C[C@@]1(Br)O[C@@H]2C[C@@]21C   energy change 33.6 kcal/mol

---

C=C1NC=CCO1
  C=C/C=[NH+]\C(=C)[O-]   energy change 26.7 kcal/mol  (ring opening)
  CC1=NC=CCO1   energy change -12.1 kcal/mol  ([1,3] hydrogen shift)
  C=C=N/C=C\CO   energy change 20.7 kcal/mol
  C[C@]12NC=C[C@H]1O2   energy change 3.8 kcal/mol

---

CC(Br)SC=S.O=CC1C=N1
  C[C@H](Br)S[C@@H](C=O)/C=N\C=S   energy change -37.1 kcal/mol

---

C[C@H]1S[C@@]12CCO2
  CC1(C=S)CCO1   energy change 2.1 kcal/mol
  CC1OCCC1=S   energy change -19.2 kcal/mol
  CC1SCCC1=O   energy change -37.4 kcal/mol
  C=CC1(S)CCO1   energy change 4.4 kcal/mol
  C=C1SC1C.C=O   energy change 19.4 kcal/mol  (retro-[2+2] cycloaddition)
  C=C.CC1SC1=O   energy change 8.3 kcal/mol  (retro-[2+2] cycloaddition)
  CC(S)C1=CCO1   energy change 7.5 kcal/mol

---

COC(C)(C)C1CPCC=N1
  C=PCC/N=C/C(C)(C)OC   energy change 22.0 kcal/mol
  C=C(C)C1CPCC=N1.CO   energy change 19.2 kcal/mol  (loss of methanol)
  C=C/N=C(\CP)C(C)(C)OC   energy change 20.3 kcal/mol